Calculated reactions, lowest barriers found (electronic energies, gas phase; reactants and products apart; closed-shell steps only)

Reactant: C=NNCC(C)C
Product: C#N.CC(C)CN
Barrier: 244 ± 2 kJ/mol
Reaction energy: -51 ± 2 kJ/mol

Reactant: C=NNCC(C)C
Product: C=C(C)C.CN=N
Barrier: 252 ± 2 kJ/mol
Reaction energy: +82 ± 2 kJ/mol

Reactant: C=NNCC(C)C
Product: C/N=N/CC(C)C
Barrier: 266 ± 2 kJ/mol
Reaction energy: -10 ± 2 kJ/mol

Reactant: C=NNCC(C)C
Product: C=N.CC(C)C=N
Barrier: 318 ± 2 kJ/mol
Reaction energy: +2 ± 2 kJ/mol

Reactant: C=NNCC(C)C
Product: C=C(C)C.C=NN
Barrier: 354 ± 2 kJ/mol
Reaction energy: +72 ± 2 kJ/mol

Reactant: C=NNCC(C)C
Product: C=NN=C.CCC
Barrier: 412 ± 2 kJ/mol
Reaction energy: +78 ± 2 kJ/mol

Reactant: C#COPCF.C/C(Br)=C(/N)F
Product: CC(Br)(/C=C/OPCF)C(=N)F
Barrier: 147 ± 4 kJ/mol
Reaction energy: -218 ± 4 kJ/mol

Reactant: C=C1N(C)CP1CC
Product: C=C.CC1=PCN1C
Barrier: 219 ± 3 kJ/mol
Reaction energy: +101 ± 2 kJ/mol

Reactant: C=C1N(C)CP1CC
Product: C=C=NC.C=PCC
Barrier: 236 ± 9 kJ/mol
Reaction energy: +130 ± 2 kJ/mol

Reactant: C=C1N(C)CP1CC
Product: C=C.C=C1PCN1C
Barrier: 297 ± 2 kJ/mol
Reaction energy: +130 ± 2 kJ/mol

Reactant: C=C1N(C)CP1CC
Product: C=C=PCC.C=NC
Barrier: 305 ± 9 kJ/mol
Reaction energy: +148 ± 2 kJ/mol

Reactant: C=C1N(C)CP1CC
Product: [CH-]=C1[NH+](C)CP1CC
Barrier: 333 ± 2 kJ/mol
Reaction energy: +254 ± 2 kJ/mol

Reactant: CNSC=C=O.C[C@@H](Br)[C@H](C)Br
Product: CNSCC(=O)C[C@H](Br)[C@@H](C)Br
Barrier: 290 ± 4 kJ/mol
Reaction energy: -90 ± 4 kJ/mol

Reactant: O[C@]12C[C@H]1[C@H](F)N2
Product: F.OC1=NC=CC1
Barrier: 137 ± 2 kJ/mol
Reaction energy: -127 ± 2 kJ/mol

Reactant: O[C@]12C[C@H]1[C@H](F)N2
Product: N=C(O)C/C=C/F
Barrier: 140 ± 2 kJ/mol
Reaction energy: -118 ± 2 kJ/mol

Reactant: O[C@]12C[C@H]1[C@H](F)N2
Product: N[C@@H](F)[C@@H]1CC1=O
Barrier: 210 ± 2 kJ/mol
Reaction energy: -29 ± 2 kJ/mol

Reactant: O[C@]12C[C@H]1[C@H](F)N2
Product: C[C@@H]1C(=O)N[C@H]1F
Barrier: 211 ± 2 kJ/mol
Reaction energy: -168 ± 2 kJ/mol

Reactant: O[C@]12C[C@H]1[C@H](F)N2
Product: O=C1CCC(F)N1
Barrier: 252 ± 2 kJ/mol
Reaction energy: -254 ± 2 kJ/mol

Reactant: O[C@]12C[C@H]1[C@H](F)N2
Product: F.O[C@]12C[C@H]1C=N2
Barrier: 253 ± 2 kJ/mol
Reaction energy: +114 ± 2 kJ/mol

Reactant: C/C(N)=C(\N)C(C)CCCS
Product: C/C=C(/N)C(C)=N.CCCS
Barrier: 303 ± 9 kJ/mol
Reaction energy: +60 ± 3 kJ/mol

Reactant: C/C(N)=C(\N)C(C)CCCS
Product: C.CC(=N)/C(N)=C\CCCS
Barrier: 354 ± 3 kJ/mol
Reaction energy: +54 ± 3 kJ/mol

Reactant: C/C(N)=C(\N)C(C)CCCS
Product: C.CC(CCCS)C(N)=C=N
Barrier: 466 ± 3 kJ/mol
Reaction energy: +121 ± 3 kJ/mol